Lowest calculated barriers found (gas phase, electronic energies; products apart; ±9 kJ/mol)

Reactant: C[B-]1(N=O)C[OH+]1
Product: C[B-]1([NH+]=O)CO1
Barrier: 92 kJ/mol
Reaction energy: -40 kJ/mol

Reactant: C[B-]1(N=O)C[OH+]1
Product: C.O=NB1CO1
Barrier: 214 kJ/mol
Reaction energy: 65 kJ/mol

Reactant: C[B-]1(N=O)C[OH+]1
Product: COB(C)N=O
Barrier: 233 kJ/mol
Reaction energy: -121 kJ/mol